Isomers, calculated energies in kJ/mol (gas phase, no zero-point energy; best shapes found; ±3 kJ/mol)

C=NC(=S)CC  0
C=N/C(S)=C\C  23
C=C/C(S)=N\C  23
C/N=C1\SC1C  23
CC1CN=C1S  25
C=[NH+]/C([S-])=C\C  98

---

C=C1CCC(CCl)C(=O)N1  0
CC1=NC(=O)C(CCl)CC1  27
CC1=CCC(CCl)C(O)=N1  44
CC(C/C=C\CCl)N=C=O  77
CC(CC/C=C\Cl)N=C=O  78
CC1=N[C@]2(O)[C@H](C1)[C@@H]2CCl  133
CC(=N)CCC(=C=O)CCl  150